Loss of ethane: 10 computed examples (gas phase, electronic energies; products apart; closed-shell steps only; machine-learned potential)

(reaction energy, barrier; kJ/mol)
CCCC(S)(CC)CC | CC.CC/C=C(/S)CC | 85 ± 3 | 488 ± 3
C=CCC(CC)(CC)CO | C=CC/C(=C\C)CO.CC | 87 ± 2 | 483 ± 2
CCO[C@H](C(=N)[SiH3])[C@@H](C)Cl | CC.C[C@@H](Cl)[C@@H]1O[SiH2]C1=N | -52 ± 3 | 349 ± 3
CCC(F)(S)NSC#N | CC.N#CSNC(F)=S | 53 ± 3 | 323 ± 3
CCCCC(N)(N)CC | CC.CCCCC(=N)N | 31 ± 3 | 377 ± 3
C/C=N\C(CC)CO | C=C/N=C\CO.CC | 113 ± 2 | 356 ± 2
CCC(N)(CS)CCF | CC.NC1(CCF)CS1 | 72 ± 3 | 301 ± 3
CCCB(N)CC | CC.NB1CCC1 | 121 ± 2 | 332 ± 2
CC[C@H]1/C(=C\N)OCC[C@H]1C | CC.CC1C=C(C=N)OCC1 | 49 ± 3 | 278 ± 9
C=C(O)/N=C(\C)C(S)CC | C=C(O)/N=C(\C)C=S.CC | 92 ± 3 | 337 ± 3